Isomers, calculated energies in kcal/mol (gas phase, no zero-point energy; best shapes found; ±0.8 kcal/mol)

N#CC(S)C(=N)C=C=O < N=C=CC(=O)/N=C\C=S < N=C=CC(=O)N=C=CS
0.0, 15.4, 23.9

CC(C)(O)CSCBr < CC(C)(CS)OCBr < CCC(C)(S)OCBr
0.0, 7.5, 7.7

CN1CN=COCC1CNO < CN1CNCOC/C1=C/NO < C=NCOC/C(CNO)=N\C
0.0, 4.2, 17.5

C=C1CNC(C(C)C)C1 < C#CCNC(C)C(C)C < C=C1CN1C(C)C(C)C < CC(C)C(C)[NH+]1C=[C-]C1
0.0, 31.8, 32.9, 84.9

N#CCC(=O)Oc1ccccc1 < N#C[C@H]1C(=O)OC2=CCC=C[C@H]21 < N#C/C=C(/O)Oc1ccccc1 < N=C=CC(=O)Oc1ccccc1
0.0, 17.7, 18.1, 18.9

CC(=O)CC1=CCC(C2CC2)CS1 < C=CC(CC(C)=O)S/C=C\C(=C)C < CC(=O)C/C=C\CC(C=S)C1CC1 < C=CC(CC(C)=O)S/C=C\C1CC1
0.0, 13.6, 22.1, 24.0

OC/N=C\C(P)=C/P < ON1C[C@H]2P[C@@]2(P)C1 < ON1C=C(P)C(P)C1 < ON1C[C@H](P)[C@@H]2P[C@@H]21 < O/N=C\[C@]1(P)C[C@@H]1P < P[C@H]1[C@H](P)CN2O[C@H]12 < CC(P)/C(P)=C\N=O
0.0, 14.1, 14.4, 16.0, 23.7, 24.9, 31.2

C=CC(Br)S/C=C/c1cccs1 < S=CC(C/C=C\Br)c1cccs1 < C=C[C@]1(Br)S[C@H]1/C=C1\CC=CS1 < C=CC(Br)SC=C=C1C=CCS1
0.0, 0.8, 16.4, 31.6

C=C1NB(S)NC1=N < C=C(C#N)NB(N)S < CC1=NB(S)NC1=N < C=CNB(S)NC#N
0.0, 7.7, 8.3, 15.3

C=C[C@H]1S[C@H](CC2CC2)OC1=O < O=C1OCCC1S/C=C/C1CC1 < C=C/C=C\CSC(C=C)C(=O)O < O=C(O)/C=C/CC(C=S)C1CC1 < O=C(O)/C=C\CC(C=S)C1CC1 < C=C[C@H]1SC[C@H](C2CC2)OC1=O < C=CC(S/C=C/C1CC1)C(=O)O
0.0, 0.9, 1.0, 2.7, 4.5, 4.7, 8.4